Computed reactions and their energies (gas phase, electronic energies; products apart; machine-learned potential)

O=C/C(=C(/F)C=S)C1CO1
→ O=C=C(/C(F)=C\S)C1CO1: ΔE = 0.7 ± 0.7 kcal/mol
→ O=C=C([C@H]1CO1)[C@]1(F)CS1: ΔE = 1.2 ± 0.7 kcal/mol
→ O/C=C(/C(F)=C\[S-])C1C=[O+]1: ΔE = 51.1 ± 2.1 kcal/mol
→ O=CC1=CCOC1(F)C=S: ΔE = -27.4 ± 0.7 kcal/mol

* * *

C/[NH+]=C/[C@H](O)O[BH2-][C@@H](Br)CSC
→ CN[C@@H](CO)OB[C@@H](Br)CSC: ΔE = -36.8 ± 0.8 kcal/mol
→ CN[C][C@H](O)[OH+][BH2-][C@@H](Br)CSC: ΔE = 32.6 ± 0.8 kcal/mol
→ BOC(Br)CSC.CN/C=C/O: ΔE = 1.8 ± 0.8 kcal/mol

* * *

NC[C@H](N)[C@@H]1CONSC1
→ N=[S+]C[C@@H](C[O-])[C@@H](N)CN: ΔE = 34.1 ± 2.1 kcal/mol
→ NCC(N)C1CS[NH+]([O-])C1: ΔE = 12.6 ± 0.7 kcal/mol
→ C=C(CSNO)C(N)CN: ΔE = 6.8 ± 0.7 kcal/mol
→ C=N.NCC1CONSC1: ΔE = 24.1 ± 0.7 kcal/mol